Computed barriers and reaction energies (gas phase, electronic energies; relative to separate molecules; from a machine-learned potential, ±0.8 kcal/mol)

CC(O)/[CH:3]=N\[OH:4].Cl[C:2](N1CO1)=[S:1] → C[C@H](O)[C@H:3](N=[O:4])[S:1][C@H:2](Cl)N1CO1 (addition): broken O4-H5; formed S1-C3, C2-H5; activation energy 37.4 kcal/mol   energy change 0.6 kcal/mol

CC(O)/[CH:3]=N\[OH:4].Cl[C:2](N1CO1)=[S:1] → C[C@H](O)[C@H:3](N=[O:4])[C@:2](Cl)(N1CO1)[SH:1] (addition): broken O4-H5; formed S1-H5, C2-C3; activation energy 38.4 kcal/mol   energy change 0.7 kcal/mol